Easiest reactions found, calculated (electronic energies, gas phase; from a machine-learned potential, ±0.6 kcal/mol)

reaction, reaction energy, barrier (kcal/mol)
CCC1=C(Cl)C1NC>>CC/C([C]Cl)=C/NC,4.7,23.3
C[BH2-]OC(/C=C\Cl)=[O+]\C>>CBO/C(=C\CCl)OC,-31.0,20.9